Computed reactions, easiest found (gas phase, electronic energies; reactants and products apart; closed-shell steps only; from a machine-learned potential)

Reactions of SC1=NCCS1
→ S=C1NCCS1: energy change -9.3 ± 0.4 kcal/mol, Ea = 30.6 ± 0.4 kcal/mol  ([1,3] hydrogen shift)
→ S=C=NCCS: energy change +2.8 ± 0.4 kcal/mol, Ea = 47.6 ± 0.4 kcal/mol
→ C/C=N\C(=S)S: energy change +12.5 ± 0.4 kcal/mol, Ea = 71.3 ± 0.4 kcal/mol
→ S=C1N=CCS1.[H][H]: energy change +28.9 ± 0.4 kcal/mol, Ea = 82.3 ± 0.4 kcal/mol  (loss of hydrogen)
→ C1=NCCSS1: energy change +4.8 ± 0.4 kcal/mol, Ea = 83.7 ± 0.5 kcal/mol

Reactions of O=CC(CBr)C(=O)O
→ O/C=C/CBr.O=C=O: energy change -0.5 ± 0.6 kcal/mol, Ea = 26.5 ± 0.6 kcal/mol  (loss of carbon dioxide)
→ Br.C=C(C=O)C(=O)O: energy change +14.8 ± 0.6 kcal/mol, Ea = 58.9 ± 0.6 kcal/mol  (loss of hydrogen bromide)
→ O=C(O)/C(=C\O)CBr: energy change -6.0 ± 0.6 kcal/mol, Ea = 60.6 ± 0.6 kcal/mol  ([1,3] hydrogen shift)
→ O=CC(CBr)=C(O)O: energy change +2.4 ± 0.6 kcal/mol, Ea = 65.2 ± 0.6 kcal/mol  ([1,3] hydrogen shift)
→ O=CCC(Br)C(=O)O: energy change -1.1 ± 0.6 kcal/mol, Ea = 74.2 ± 0.6 kcal/mol
→ O=C=O.O=CCCBr: energy change -7.2 ± 0.6 kcal/mol, Ea = 74.2 ± 0.6 kcal/mol  (loss of carbon dioxide)

Reactions of CC(C=O)C(F)(F)F
→ CC=C(F)F.O=CF: energy change +26.4 ± 0.6 kcal/mol, Ea = 67.5 ± 0.6 kcal/mol
→ CC(C=O)=C(F)F.F: energy change +24.8 ± 0.6 kcal/mol, Ea = 70.6 ± 0.6 kcal/mol  (loss of hydrogen fluoride)
→ C/C(=C/O)C(F)(F)F: energy change +6.2 ± 0.6 kcal/mol, Ea = 71.0 ± 0.6 kcal/mol  ([1,3] hydrogen shift)
→ O[C@@H]1C[C@H]1C(F)(F)F: energy change +16.8 ± 0.6 kcal/mol, Ea = 85.0 ± 0.6 kcal/mol
→ CC=C=O.FC(F)F: energy change +26.1 ± 0.6 kcal/mol, Ea = 97.0 ± 2.1 kcal/mol
→ CC(F)C(F)(F)C=O: energy change +16.0 ± 0.6 kcal/mol, Ea = 107.0 ± 0.6 kcal/mol

Reactions of NCCCC=O
→ OC1CCCN1: energy change -6.0 ± 0.4 kcal/mol, Ea = 31.0 ± 0.4 kcal/mol
→ C=CN.C=CO: energy change +28.1 ± 0.4 kcal/mol, Ea = 62.9 ± 0.4 kcal/mol
→ N[C]CCCO: energy change +39.2 ± 0.4 kcal/mol, Ea = 64.0 ± 0.4 kcal/mol
→ C=CCC=O.N: energy change +16.2 ± 0.4 kcal/mol, Ea = 67.8 ± 0.4 kcal/mol  (loss of ammonia)
→ NC1CCCO1: energy change -4.4 ± 0.4 kcal/mol, Ea = 68.4 ± 0.4 kcal/mol
→ NCC/C=C/O: energy change +9.3 ± 0.4 kcal/mol, Ea = 71.2 ± 0.4 kcal/mol  ([1,3] hydrogen shift)
→ CCCNC=O: energy change -15.2 ± 0.4 kcal/mol, Ea = 74.5 ± 0.4 kcal/mol
→ C=CCN.C=O: energy change +32.7 ± 0.4 kcal/mol, Ea = 79.5 ± 0.4 kcal/mol  (loss of formaldehyde)
→ N[C@@H]1CC[C@H]1O: energy change +10.8 ± 0.4 kcal/mol, Ea = 86.8 ± 0.4 kcal/mol
→ C=N.CCC=O: energy change +21.7 ± 0.4 kcal/mol, Ea = 108.0 ± 0.5 kcal/mol

Reactions of CCS/C=C(/C)PC
→ C=C.CPC(C)C=S: energy change +26.4 ± 0.6 kcal/mol, Ea = 50.1 ± 0.6 kcal/mol  (loss of ethylene)
→ CCSC/C(C)=P/C: energy change -0.4 ± 0.6 kcal/mol, Ea = 61.6 ± 0.6 kcal/mol  ([1,3] hydrogen shift)
→ C/P=C(/C)C=S.CC: energy change +16.4 ± 0.6 kcal/mol, Ea = 64.1 ± 0.6 kcal/mol  (loss of ethane)
→ CCC(S)/C(C)=P/C: energy change 0.0 ± 0.6 kcal/mol, Ea = 66.4 ± 2.1 kcal/mol
→ C=C.CP/C(C)=C\S: energy change +26.0 ± 0.6 kcal/mol, Ea = 67.7 ± 0.6 kcal/mol  (loss of ethylene)

Reactions of CN(C(=O)CNO)C1=C(O)C1
→ CN(C1=C(O)C1)C1(O)CNO1: energy change +22.2 ± 0.8 kcal/mol, Ea = 51.7 ± 0.8 kcal/mol
→ C=C(O)N(C)C1=C(O)C1.N=O: energy change +54.5 ± 0.8 kcal/mol, Ea = 53.6 ± 0.8 kcal/mol
→ CN(C(=O)C=N)C1=C(O)C1.O: energy change -22.0 ± 0.8 kcal/mol, Ea = 56.2 ± 0.8 kcal/mol  (loss of water)
→ C[N+](=C1\CC1O)/C([O-])=C\NO: energy change +23.9 ± 0.8 kcal/mol, Ea = 61.5 ± 0.8 kcal/mol  ([1,5] hydrogen shift)
→ CC(=C=O)N(C)C(=O)CNO: energy change -35.8 ± 0.8 kcal/mol, Ea = 65.1 ± 0.8 kcal/mol
→ Cc1c([O-])oc(CNO)[n+]1C: energy change -39.7 ± 0.8 kcal/mol, Ea = 65.7 ± 0.8 kcal/mol

Reactions of CP(C)C(C=O)CS(C)(=O)=O
→ C=S1(=O)CC(P(C)C)C(O)O1: energy change +40.1 ± 0.8 kcal/mol, Ea = 51.5 ± 0.8 kcal/mol
→ CP(C)C1C=S(C)(=O)OC1O: energy change +43.8 ± 0.8 kcal/mol, Ea = 56.5 ± 0.8 kcal/mol
→ C=S(=O)(O)CC(C=O)P(C)C: energy change +45.9 ± 0.8 kcal/mol, Ea = 62.8 ± 0.8 kcal/mol  ([1,3] hydrogen shift)
→ CP(C)C(C=O)C=S(C)(=O)O: energy change +41.9 ± 0.8 kcal/mol, Ea = 65.3 ± 0.8 kcal/mol  ([1,3] hydrogen shift)
→ CP(C)/C(=C\O)CS(C)(=O)=O: energy change +4.1 ± 0.8 kcal/mol, Ea = 66.5 ± 0.8 kcal/mol  ([1,3] hydrogen shift)

Reactions of C=CCC(=O)OO.P
→ C=CCC(=O)O.O=[PH3]: energy change -74.2 ± 0.6 kcal/mol, Ea = 11.7 ± 0.6 kcal/mol